Computed reactant, transition state and product (electronic energies, gas phase; ±0.6 kcal/mol)

CC1=[O+][BH-](CN)C1(O)S → C/C(OBCN)=C(\O)S (ring opening)

Start (Å)
C 1.18 1.74 -1.88
C 0.86 0.56 -1.06
O 1.70 -0.09 -0.41
C -0.46 -0.08 -0.76
O -1.39 0.83 -0.26
S -1.02 -0.91 -2.29
B 0.44 -0.99 0.28
C 0.24 -0.53 1.80
N -1.22 -0.63 2.09
H 0.66 2.60 -1.45
H 0.80 1.60 -2.89
H 2.25 1.92 -1.90
H -1.65 0.47 0.61
H -0.84 -2.16 -1.85
H 0.62 -2.15 0.04
H 0.85 -1.10 2.51
H 0.52 0.52 1.92
H -1.52 -1.59 2.00
H -1.42 -0.35 3.04

Saddle point (Å), 12.1 kcal/mol above the start
C 1.04 1.73 -1.09
C 0.76 0.28 -1.11
O 1.66 -0.58 -0.70
C -0.53 -0.32 -1.11
O -1.59 0.53 -0.86
S -1.02 -1.57 -2.31
B 0.49 -1.11 0.17
C 0.29 -0.36 1.57
N -1.17 -0.16 1.79
H 0.75 2.14 -0.12
H 0.46 2.24 -1.86
H 2.11 1.89 -1.23
H -1.69 0.50 0.12
H 0.15 -2.22 -2.33
H 0.34 -2.29 0.12
H 0.75 -0.92 2.39
H 0.76 0.63 1.58
H -1.63 -1.06 1.83
H -1.34 0.29 2.68

Product (Å), -13.2 kcal/mol from the start
C 0.76 1.69 -0.89
C 0.28 0.29 -1.07
O 1.19 -0.69 -0.71
C -0.91 -0.07 -1.55
O -1.90 0.82 -1.88
S -1.47 -1.72 -1.80
B 1.29 -1.19 0.55
C 0.44 -0.82 1.82
N -0.69 0.10 1.68
H 0.78 1.95 0.17
H 0.14 2.40 -1.42
H 1.78 1.78 -1.28
H -1.83 1.58 -1.29
H -0.24 -2.24 -1.91
H 2.16 -2.01 0.68
H 0.17 -1.78 2.29
H 1.17 -0.38 2.51
H -1.38 -0.29 1.05
H -1.15 0.22 2.57

Changing bonds at start, saddle and product (Å; atoms numbered as listed): C4-B7 1.65, 1.82, 3.25